Computed reactions, easiest found (electronic energies, gas phase; products apart; ±0.6 kcal/mol)

**CC(=O)NC(=O)CC=O**
1. C/C(O)=[NH+]/C([O-])=C\C=O; activation energy 30.6 kcal/mol; energy change 28.8 kcal/mol
2. C/C(O)=[NH+]/C(=O)/C=C\[O-]; activation energy 30.6 kcal/mol; energy change 28.8 kcal/mol
3. C/C(O)=N\C(=O)CC=O; activation energy 43.9 kcal/mol; energy change 13.0 kcal/mol
4. C=CO.CC(=O)N=C=O; activation energy 45.2 kcal/mol; energy change 27.8 kcal/mol
5. CC(=O)/N=C(/O)CC=O; activation energy 45.3 kcal/mol; energy change 13.4 kcal/mol
6. CC1=NC(=O)CC(O)O1; activation energy 49.0 kcal/mol; energy change 8.7 kcal/mol
7. CC(=O)N/C(O)=C\C=O; activation energy 59.1 kcal/mol; energy change -0.8 kcal/mol